Loss of methanethiol, calculated barrier and reaction energy (gas phase, no zero-point energy; products apart; closed-shell steps only; machine-learned potential, ±0.6 kcal/mol)

(barrier, reaction energy; kcal/mol)
C=C[C@@](N)(CC)[C@H](S)SC → C=CC(N)(C=S)CC.CS: 43, 19
CP/C=C(\N)SC → CPC=C=N.CS: 69, 29
CSC(=O)CCON → CS.NOCC=C=O: 70, 36
CSC[C@@H](Br)[C@H](C)O → C=C(Br)C(C)O.CS: 81, 26
SCCS → C=S.CS: 84, 27
C[Si](C)(C)C(O)CS → CS.C[Si](C)(C)C=O: 93, 21